[1,4] shift of a group: 9 computed examples (gas phase, no zero-point energy; closed-shell steps only)

(barrier; kcal/mol)
- CN(/C=C/OC(F)(F)F)CCCl → CN(CCCl)C(F)/C=[O+]\[C-](F)F: 86.1 ± 0.8
- CN(/C=C/S(C)(=O)=O)C[SiH3] → [CH2-]/[N+](C)=C\C([SiH3])S(C)(=O)=O: 32.1 ± 0.7
- C=CN(C)CCOC → [CH2-]/[N+](C)=C\CCOC: 76.1 ± 0.6
- CN(/C=C\CN)CC(F)(F)F → [CH2-]/[N+](C)=C\C(CN)C(F)(F)F: 78.2 ± 0.8
- C=CN(C)CC → [CH2-]/[N+](C)=C\CC: 79.2 ± 0.5
- CC1SSC1=S → CC1SC1=S=S: 36.1 ± 0.4
- NC1=CC(F)(Br)O[C]1 → Nc1cc(F)oc1Br: 33.9 ± 2.1
- CN(/C=C\S)CC1CCC1 → C[SH+]/C=C\[N-]CC1CCC1: 63.4 ± 2.1
- NC1=CC(F)(Br)O[C]1 → Nc1cc(Br)oc1F: 55.8 ± 0.6